Calculated reaction energies (gas phase, electronic energies; relative to the pair in contact; products in contact; closed-shell steps only; ±0.03 eV)

Start: C=[N+]([O-])[O-].CC(C)CC#N

| product | reaction energy (eV) | kind |
|---|---|---|
| C=CC.C=[N+]([O-])O.[CH2-]C#N | +2.42 | loss of propene |